Computed reactions, easiest found (electronic energies, gas phase; relative to separate molecules; products apart, ions in contact; closed-shell steps only)

From FC12CC1=C=CCO2

| product | barrier (kcal/mol) | reaction energy (kcal/mol) |
|---|---|---|
| C=CC#CCC(=O)F | 8.0 ± 0.6 | -66.5 ± 0.6 |
| C#CC1=C(F)C1.C=O | 47.3 ± 0.6 | +20.3 ± 0.6 |

* * *

From C=C(C)C(C)(C#N)C(C)C

| product | barrier (kcal/mol) | reaction energy (kcal/mol) |
|---|---|---|
| C=CC.CC(C)=C(C)C#N | 55.3 ± 0.7 | +19.1 ± 0.7 |
| C=C(C)C(C)=C=N.C=CC | 64.5 ± 0.7 | +45.5 ± 0.7 |
| C=C(C)[C@@]1(C)C(=N)C[C@H]1C | 103.8 ± 0.8 | +19.2 ± 0.7 |

* * *

From CCN(O)C1(F)OCS1

| product | barrier (kcal/mol) | reaction energy (kcal/mol) |
|---|---|---|
| C=S.CCN(O)C(=O)F | 16.0 ± 0.6 | -4.0 ± 0.6 |
| C=O.CCN(O)C(F)=S | 33.5 ± 0.7 | +7.8 ± 0.7 |
| CC/N=C(/F)OCSO | 64.0 ± 2.1 | -27.4 ± 0.6 |

* * *

From CC(=O)C(=C=S)C(C)(C)O

| product | barrier (kcal/mol) | reaction energy (kcal/mol) |
|---|---|---|
| CC(C)=O.CC(O)=C=C=S | 30.4 ± 0.7 | +30.2 ± 0.7 |
| C=C(C)O.CC(O)=C=C=S | 55.8 ± 0.7 | +41.2 ± 0.7 |
| C=C=O.CC(C)(O)C#CS | 68.6 ± 0.7 | +51.0 ± 0.7 |
| CC(C)(O)C1=C(S)CC1=O | 72.3 ± 0.7 | +5.0 ± 0.7 |
| CC(=O)C1C(=S)OC1(C)C | 75.5 ± 0.7 | -3.3 ± 0.7 |

* * *

From CP1NC1(F)S

| product | barrier (kcal/mol) | reaction energy (kcal/mol) |
|---|---|---|
| CPNC(F)=S | 28.7 ± 0.4 | -23.7 ± 0.4 |
| CP1[NH2+]C1(F)[S-] | 33.6 ± 0.4 | +16.3 ± 0.4 |
| CP1=[NH+]C=1[S-].F | 42.0 ± 0.4 | +7.9 ± 0.4 |
| CP1=NC=1S.F | 48.5 ± 0.4 | +8.3 ± 0.4 |
| CP/N=C(\F)S | 54.4 ± 0.4 | -12.8 ± 0.4 |
| CP(=[NH2+])=C(F)[S-] | 66.0 ± 0.4 | -20.1 ± 0.4 |

* * *

From CSN=C(F)F.N#CC1BN1

| product | barrier (kcal/mol) | reaction energy (kcal/mol) |
|---|---|---|
| CSNC(F)(F)N1BC1C#N | 44.4 ± 0.8 | -22.3 ± 0.8 |
| CSNC(F)(F)N=C=C1BN1 | 47.5 ± 0.8 | +13.2 ± 0.8 |
| CS/N=C(/F)N1BC1C#N.F | 53.3 ± 0.8 | -9.4 ± 0.8 |

* * *

From C/N=C\C1=CC1.C=C(NC)NN

| product | barrier (kcal/mol) | reaction energy (kcal/mol) |
|---|---|---|
| C/N=C\C1(C/C(=N\C)NN)CC1 | 21.1 ± 0.8 | -55.3 ± 0.8 |

* * *

From CC=C=C(Br)C(C)=C=O

| product | barrier (kcal/mol) | reaction energy (kcal/mol) |
|---|---|---|
| C/C=C1/C(=O)C(C)=C1Br | 19.5 ± 0.6 | -16.9 ± 0.6 |
| Br.C=CC#CC(C)=C=O | 38.9 ± 0.6 | +18.3 ± 0.6 |
| CC#C/C(Br)=C(/C)C=O | 42.1 ± 0.6 | -6.0 ± 0.6 |
| C=CC1=C(Br)C1(C)C=O | 59.4 ± 0.6 | +13.9 ± 0.6 |
| CC#CC1(Br)C(C)=C1O | 61.5 ± 0.7 | +32.0 ± 0.6 |

* * *

From C=CC(=C)C(C)C(C)=O

| product | barrier (kcal/mol) | reaction energy (kcal/mol) |
|---|---|---|
| C=C[C@@]1(C)CC(=O)[C@H]1C | 62.1 ± 2.0 | +5.7 ± 0.4 |
| C=C1CCOC(=C)C1C | 66.6 ± 0.4 | +4.7 ± 0.4 |
| C=C[C@@H]1CCC(=O)[C@@H]1C | 79.7 ± 2.0 | -12.2 ± 0.4 |

* * *

From C[C@@H]1[C@H](O)C(=O)CCN1C

| product | barrier (kcal/mol) | reaction energy (kcal/mol) |
|---|---|---|
| C[C@@H]1[C@@H]2O[C@]2(O)CCN1C | 56.1 ± 0.7 | +19.3 ± 0.7 |
| C[C@@H]1[C@H](O)[C@]2(O)CCN1C2 | 87.1 ± 0.7 | +7.5 ± 0.7 |
| CN1CC[C@]2(O)[C@@H](O)[C@]12C | 93.6 ± 0.7 | +25.4 ± 0.7 |
| CCN(C)CCC(=O)C=O | 100.4 ± 0.7 | +16.2 ± 0.7 |

* * *

From COCC1C=CC(B(O)O)=[O+]1

| product | barrier (kcal/mol) | reaction energy (kcal/mol) |
|---|---|---|
| C/[O+]=C\C1CC=C(B(O)O)O1 | 47.3 ± 0.8 | +18.2 ± 0.8 |
| C#CCCOC.[O+]#CB(O)O | 71.2 ± 0.8 | +51.6 ± 0.8 |

* * *

From CC/C(O)=C/CCC(C)(N)N

| product | barrier (kcal/mol) | reaction energy (kcal/mol) |
|---|---|---|
| CC/C(O)=C/CCC(C)=N.N | 64.6 ± 0.8 | +17.4 ± 0.8 |
| CCC(=O)CCCC(C)(N)N | 71.2 ± 0.8 | -5.7 ± 0.8 |
| C=CC(=O)CC.CC(C)(N)N | 75.5 ± 0.8 | +17.4 ± 0.8 |
| CC(=N)N.CC/C=C(\O)CC | 91.2 ± 0.8 | +13.6 ± 0.8 |
| CC=C=CCCC(C)(N)N.O | 92.3 ± 0.8 | +34.5 ± 0.8 |
| C.CC/C(O)=C/CCC(=N)N | 95.5 ± 0.8 | +12.1 ± 0.8 |
| CC.CC(N)(N)CCC=C=O | 97.3 ± 0.8 | +24.2 ± 0.8 |